Computed reactions and their energies (gas phase, electronic energies; products apart; closed-shell steps only; ±0.6 kcal/mol)

reaction, reaction energy (kcal/mol)
CC1CCC(N)(N)C1=O >> CC1CCC(=N)C1=O.N  15
CC1CCC(N)(N)C1=O >> CC1CC=C(N)C1=O.N  8
CC1CCC(N)(N)C1=O >> CC1(C=O)CCC1(N)N  24
CC1CCC(N)(N)C1=O >> CC1=C(O)C(N)(N)CC1  7